Calculated reactions, lowest barriers found (electronic energies, gas phase; reactants and products apart; closed-shell steps only)

Reactions of BrC1=NCCC1.N=CCSCO

| product | barrier (kcal/mol) | reaction energy (kcal/mol) | kind |
|---|---|---|---|
| OCSCCNC1(Br)CCC=N1 | 22.6 ± 0.8 | -23.4 ± 0.8 | addition |
| N[C@H](CSCO)[C@]1(Br)CCC=N1 | 35.6 ± 0.8 | -26.2 ± 0.8 | addition |

Reactions of C=C(C)C(Cl)CCCN

| product | barrier (kcal/mol) | reaction energy (kcal/mol) | kind |
|---|---|---|---|
| C=CCN.CC(C)=CCl | 60.7 ± 0.6 | 24.8 ± 0.6 |  |
| C=CCC(Cl)C(=C)C.N | 73.1 ± 0.6 | 14.9 ± 0.6 | loss of ammonia |
| C[C@H]1C[C@@H](CN)C[C@@H]1Cl | 105.1 ± 0.7 | -15.8 ± 0.6 |  |

Reactions of N=C(P)C/C=C\F

| product | barrier (kcal/mol) | reaction energy (kcal/mol) | kind |
|---|---|---|---|
| F.PC1=NC=CC1 | 43.7 ± 0.5 | -4.2 ± 0.5 | loss of hydrogen fluoride |
| N/C(P)=C/C=C\F | 60.2 ± 0.5 | -3.1 ± 0.5 | [1,3] hydrogen shift |
| C/C=C\F.N#CP | 94.6 ± 0.5 | 3.0 ± 0.5 |  |

Reactions of CP(C)C(Cl)CCC1CC1

| product | barrier (kcal/mol) | reaction energy (kcal/mol) | kind |
|---|---|---|---|
| C/C=C/CCC(Cl)P(C)C | 70.3 ± 2.1 | -8.0 ± 0.7 |  |
| C=CCCCC(Cl)P(C)C | 71.9 ± 2.1 | -4.9 ± 0.7 |  |